Ring opening, calculated (gas phase, no zero-point energy; from a machine-learned potential)

reaction energy in kJ/mol
O=C(F)C1=CON1 → N=C(C=O)C(=O)F: -216 ± 2
COCOCN1NCS1 → COCOC/N=[NH+]/C[S-]: 14 ± 3
C[C@]1([SiH3])S[C@@H]1O → C/C([SiH3])=[S+]/[CH-]O: 158 ± 2
C=CN1CSC1=C → C=C[N+](=C)C(=C)[S-]: 99 ± 2
CC1=C2CC12C → C=C1C(C)=C1C: -86 ± 1
NC1ON1CF → [NH2+]=CO[N-]CF: 60 ± 2
N#CC1=C[C@H](O)[C@H]1C#CF → N#CC(=C\C#CF)/C=C/O: -68 ± 3
N[C@]1(C2=COO2)C[C@H]1Cl → N[C@]1(C(=O)C=O)C[C@H]1Cl: -355 ± 3
CSCC1C=C1OCCl → CSC/C=C\[C]OCCl: 34 ± 3
COCOCN1NCS1 → C=[NH+]N([S-])COCOC: 11 ± 3